Easiest reactions found, calculated (electronic energies, gas phase; products apart; from a machine-learned potential, ±0.8 kcal/mol)

Reactant: CC/C(S)=N/C(O)=C=C(O)O
Product: CCC(=S)/N=C(/O)C=C(O)O
Reaction energy: -38.6 kcal/mol
Barrier: 3.5 kcal/mol

Reactant: CC/C(S)=N/C(O)=C=C(O)O
Product: CC/C(S)=N/C(O)=C\C(=O)O
Reaction energy: -45.2 kcal/mol
Barrier: 25.4 kcal/mol

Reactant: CC/C(S)=N/C(O)=C=C(O)O
Product: CCC(=S)N=C=C=C(O)O.O
Reaction energy: 6.7 kcal/mol
Barrier: 29.6 kcal/mol

Reactant: CC/C(S)=N/C(O)=C=C(O)O
Product: CCC(O)(S)/N=C(/O)C#CO
Reaction energy: 10.8 kcal/mol
Barrier: 47.0 kcal/mol